Isomers by computed energy, kJ/mol (electronic energies, gas phase; best shapes found; ±2 kJ/mol)

isomer,energy
N=C1OC[C@@H](N)[C@@H]1O,0
N=C[C@@H](O)[C@H](N)C=O,46
N[C@@H]1CON=C[C@H]1O,153
CC(N)/C(O)=C\N=O,183
N[C@@H]1CON[C@H]2O[C@@H]12,238
N[C@@H]1CON[C][C@H]1O,289